Isomers, calculated energies in kcal/mol (electronic energies, gas phase; best shapes found; machine-learned potential, ±0.7 kcal/mol)

CS[C@@]1(C)N=N[C@@](C)(O)O1  0.0
CSC(C)(N=N)OC(C)=O  6.2
CS/C(C)=N/NOC(C)=O  28.2